Loss of hydrogen fluoride, calculated (gas phase, no zero-point energy; products apart, ions in contact; closed-shell steps only; from a machine-learned potential, ±0.6 kcal/mol)

barrier, reaction energy in kcal/mol
CC(O)=C=CF>>C#CC(C)=O.F  34.9  +2.4
C=C=C(C)C(O)(F)CN>>C=C=C(C)C(=O)CN.F  44.2  +8.4
NCCC(F)CC=O>>F.NCC/C=C\C=O  54.8  +12.5
C#CCC[C@@](C)(F)O[C@@H](C)F>>C#CC/C=C(\C)OC(C)F.F  57.2  +22.2
N/C([O-])=N/COC(F)(F)F>>F.N=C([O-])N1COC1(F)F  59.0  +2.7
CCC([SiH3])C(C)(F)F>>C=C(F)C([SiH3])CC.F  63.8  +22.5
CCC1(N)CC=C1CF>>C=C1C=CC1(N)CC.F  63.8  +11.4
O=CCC(Cl)CCF>>C=CC(Cl)CC=O.F  64.9  +14.2
C=C=C(C)C(C)(F)Cl>>C#C/C(C)=C(\C)Cl.F  66.8  +13.1
CC(CC=O)C(F)F>>C/C(=C/F)CC=O.F  70.0  +20.4
O=CCC(CC(F)F)C(=O)O>>F.O=CCC(/C=C\F)C(=O)O  70.1  +24.1
O=CCCCC(F)F>>F.O=CCC/C=C\F  70.4  +21.7
C=NCC(N)(F)[SiH](C)C>>C=N/C=C(/N)[SiH](C)C.F  73.8  +8.5
C/C(=N\O)C1(F)CO1>>C/C(N=O)=C1/CO1.F  79.3  +34.6